Substitution at carbon, calculated (gas phase, electronic energies; relative to the pair in contact; products in contact; closed-shell steps only; machine-learned potential, ±0.7 kcal/mol)

(barrier, reaction energy; kcal/mol)
C=[N+]([O-])[O-].NCCBr | C=[N+]([O-])OCCN.[Br-] | 15 | -16
C=[N+]([O-])[O-].NCCBr | NCCC[N+](=O)[O-].[Br-] | 16 | -44
C=[N+]([O-])[O-].O=C=NCc1cccs1 | C=[N+]([O-])OCc1cccs1.N#C[O-] | 32 | 2
C=[N+]([O-])[O-].CCC#N | C=[N+]([O-])OCC.[C-]#N | 48 | 23
C=[N+]([O-])[O-].CCC#N | CC[N+](=O)[O-].[CH2-]C#N | 79 | 11